Computed reactions, easiest found (gas phase, no zero-point energy; reactants and products apart; closed-shell steps only; from a machine-learned potential)

CSC(=O)CO.O=CC1=CNC1
- CS[C@]1(CO)OC=C2CN[C@@H]2O1: activation energy 115 ± 4 kJ/mol, reaction energy 25 ± 4 kJ/mol  ([4+2] cycloaddition)
- CS[C@](O)(CO)[C@@]1(C=O)C=NC1: activation energy 134 ± 4 kJ/mol, reaction energy -28 ± 4 kJ/mol  (addition)
- C=[S+][C-](CO)O[C@H]1NC[C@@H]1C=O: activation energy 284 ± 4 kJ/mol, reaction energy 153 ± 4 kJ/mol  (addition)

---

N=CC(Br)C(=N)OCO
- C=O.N=CC(Br)C(N)=O: activation energy 81 ± 3 kJ/mol, reaction energy 28 ± 3 kJ/mol  (loss of formaldehyde)
- C#N.N/C(=C\Br)OCO: activation energy 216 ± 3 kJ/mol, reaction energy 91 ± 3 kJ/mol  (loss of hydrogen cyanide)
- N#COCO.N/C=C\Br: activation energy 259 ± 3 kJ/mol, reaction energy 115 ± 3 kJ/mol

---

CCC(C)(OCN)C1=CC1
- CCC(C)=C1CC1.NC=O: activation energy 168 ± 3 kJ/mol, reaction energy -104 ± 3 kJ/mol
- C=N.CCC(C)(O)C1=CC1: activation energy 239 ± 3 kJ/mol, reaction energy 72 ± 3 kJ/mol
- C=C.CC(OCN)=C1CC1: activation energy 241 ± 3 kJ/mol, reaction energy 51 ± 3 kJ/mol  (loss of ethylene)

---

C=C[C@](C)(C=O)C1=C[C@H]1C
- C[C@@H]1[C@H]2C[C@H]3[C@@]12[C@@]3(C)C=O: activation energy 264 ± 9 kJ/mol, reaction energy 55 ± 2 kJ/mol

---

C=CC(C)(C)C#COCC
- C=C.C=CC(C)(C)C=C=O: activation energy 144 ± 2 kJ/mol, reaction energy -46 ± 2 kJ/mol  (loss of ethylene)
- C=C/C(C)=C(/C)[C]OCC: activation energy 286 ± 2 kJ/mol, reaction energy 63 ± 2 kJ/mol  ([1,2] shift of a group)
- CCOC1=CC(C)(C)C=C1: activation energy 294 ± 2 kJ/mol, reaction energy -190 ± 2 kJ/mol

---

C=C1C=CCN/C1=C\C
- CC1CC2=C1NCC=C2: activation energy 188 ± 3 kJ/mol, reaction energy 57 ± 3 kJ/mol  (ring closure (ring of 4))